Calculated reactions (electronic energies, gas phase; products apart, ions in contact; closed-shell steps only)

Fc1ccc(CSSC[CH:1]2[CH2:2][CH2:3][CH2:4]2)cc1>>Fc1ccc(CSSC[CH:1]=[CH2:4])cc1.[CH2:2]=[CH2:3]
broken C1-C2, C3-C4
reaction energy 23.3 ± 1.1 kcal/mol; barrier 68.3 ± 2.3 kcal/mol

Fc1ccc(CSSC[CH:1]2C[CH2:2][CH2:3]2)cc1>>Fc1ccc(CSSC[C:1](C[CH3:2])=[CH2:3])cc1
broken C1-H4, C2-C3; formed C2-H4
reaction energy -4.5 ± 1.1 kcal/mol; barrier 81.0 ± 2.3 kcal/mol


CC1CN[S:1]C[C:2]1(Cl)[Cl:3]>>CC1CN[S+:1]2C[C:2]12Cl.[Cl-:3]
broken C2-Cl3; formed S1-C2
reaction energy 35.4 ± 0.6 kcal/mol; barrier 51.2 ± 0.6 kcal/mol

C[CH:1]1[CH2:2]NSC[C:3]1(Cl)[Cl:4]>>C[C@@H:1]([C@@:3]1(Cl)CSN[CH2:2]1)[Cl:4]
broken C1-C2, C3-Cl4; formed C1-Cl4, C2-C3
reaction energy 1.3 ± 0.6 kcal/mol; barrier 64.0 ± 0.6 kcal/mol

CC1CNS[CH2:1][C:2]1(Cl)[Cl:3]>>CC1CNS[CH:1]=[C:2]1Cl.[ClH:3]
broken C1-H4, C2-Cl3; formed Cl3-H4
reaction energy 16.1 ± 0.6 kcal/mol; barrier 65.0 ± 0.6 kcal/mol

Cl[C:3]1([Cl:4])CSNC[CH:2]1[CH3:1]>>Cl[C@@:3]1([CH3:1])CSNC[C@H:2]1[Cl:4]
broken C1-C2, C3-Cl4; formed C1-C3, C2-Cl4
reaction energy -3.1 ± 0.6 kcal/mol; barrier 69.5 ± 0.6 kcal/mol

CC1C(Cl)(Cl)C[S:3][NH:2][CH2:1]1>>CC(C(Cl)(Cl)C[SH:3])[CH:1]=[NH:2]
broken C1-H4, N2-S3; formed S3-H4
reaction energy 7.8 ± 0.6 kcal/mol; barrier 72.4 ± 2.1 kcal/mol

C[CH:1]1C(Cl)(Cl)CS[NH:3][CH2:2]1>>C[CH2:1]C(Cl)(Cl)CS[N:3]=[CH2:2]
broken C1-C2, N3-H4; formed C1-H4
reaction energy 16.0 ± 0.6 kcal/mol; barrier 106.4 ± 0.6 kcal/mol


C[C@:1]1(Cl)[S:2][C@H:3]2C[C@@:4]12O>>C/[C:1](Cl)=[C:4](\O)C[CH:3]=[S:2]
broken C1-S2, C3-C4
reaction energy -9.6 ± 0.6 kcal/mol; barrier 48.7 ± 2.1 kcal/mol

C[C@@]1(Cl)[C@@]2(O)[C@@H:2]([S:1]1)[CH2:3]2>>CC(Cl)(C1(O)[CH:2]=[CH:3]1)[SH:1]
broken S1-C2, C3-H4; formed S1-H4
reaction energy 21.6 ± 0.6 kcal/mol; barrier 62.9 ± 2.1 kcal/mol

C[C@]1(Cl)S[C@H]2[CH2:1][C@:2]21[OH:3]>>C[C@]1(Cl)S[C@@H]([CH3:1])[C:2]1=[O:3]
broken C1-C2, O3-H4; formed C1-H4
reaction energy -24.6 ± 0.6 kcal/mol; barrier 69.9 ± 0.6 kcal/mol